Lowest calculated barriers found (electronic energies, gas phase; relative to separate molecules; products apart, ions in contact; closed-shell steps only; from a machine-learned potential)

C#C[C@]1(S)CC[C@@]1(F)CC
  C=C=C(S)CC/C(F)=C\C   activation energy 57.8 ± 0.7 kcal/mol   ΔE = -3.9 ± 0.7 kcal/mol
  C=C1S[C@]12CC[C@@]2(F)CC   activation energy 59.3 ± 0.7 kcal/mol   ΔE = -12.0 ± 0.7 kcal/mol
  C#CC1(S)CC=C1CC.F   activation energy 65.7 ± 0.7 kcal/mol   ΔE = 18.4 ± 0.7 kcal/mol  (loss of hydrogen fluoride)
  C#CC1(S)CC/C1=C\C.F   activation energy 65.8 ± 0.7 kcal/mol   ΔE = 16.6 ± 0.7 kcal/mol  (loss of hydrogen fluoride)
  C#CC(=S)CCC(F)CC   activation energy 67.7 ± 0.7 kcal/mol   ΔE = -5.1 ± 0.7 kcal/mol
  C#CC(=S)C(F)(CC)CC   activation energy 70.1 ± 0.7 kcal/mol   ΔE = -5.2 ± 0.7 kcal/mol

---

C/C=C\C1=CC1(C)F
  C=C/C=C1\CC1(C)F   activation energy 40.5 ± 0.6 kcal/mol   ΔE = -5.0 ± 0.6 kcal/mol  ([1,5] hydrogen shift)
  C=C1C=C1/C=C\C.F   activation energy 41.3 ± 0.6 kcal/mol   ΔE = 21.2 ± 0.6 kcal/mol  (loss of hydrogen fluoride)
  C=C(F)C=C=CCC   activation energy 43.4 ± 0.6 kcal/mol   ΔE = -10.9 ± 0.6 kcal/mol
  C=CC=C=CC(C)F   activation energy 54.6 ± 0.7 kcal/mol   ΔE = -11.2 ± 0.6 kcal/mol

---

CC1(O)CNCC1=O
  C[C@]12CNC[C@@]1(O)O2   activation energy 54.2 ± 0.6 kcal/mol   ΔE = 20.4 ± 0.6 kcal/mol
  C=NC/C(O)=C(\C)O   activation energy 62.2 ± 2.2 kcal/mol   ΔE = 19.6 ± 0.6 kcal/mol
  CC1=CNCC1=O.O   activation energy 70.6 ± 0.6 kcal/mol   ΔE = 0.7 ± 0.6 kcal/mol  (loss of water)
  CNCC(C)=O.[C-]#[O+]   activation energy 76.6 ± 0.6 kcal/mol   ΔE = 9.3 ± 0.6 kcal/mol  (loss of carbon monoxide)
  C=C(O)C(C)(O)C=N   activation energy 88.5 ± 2.1 kcal/mol   ΔE = 10.9 ± 0.6 kcal/mol
  CNCC(=O)C(C)=O   activation energy 89.0 ± 0.6 kcal/mol   ΔE = 7.9 ± 0.6 kcal/mol
  CC(=O)CNCC=O   activation energy 91.0 ± 0.6 kcal/mol   ΔE = 8.9 ± 0.6 kcal/mol

---

N[C@H]1C[C@@](F)(Cl)CC1=C=O
  NC(=O)C1=CCC(F)(Cl)C1   activation energy 42.9 ± 0.7 kcal/mol   ΔE = -25.6 ± 0.7 kcal/mol  ([1,3] shift of a group)
  N=CCC(F)(Cl)CC#CO   activation energy 47.4 ± 0.7 kcal/mol   ΔE = 39.6 ± 0.7 kcal/mol
  Cl.NC1CC(F)=CC1=C=O   activation energy 54.2 ± 0.7 kcal/mol   ΔE = 19.4 ± 0.7 kcal/mol  (loss of hydrogen chloride)
  N=CCC(F)(Cl)CC=C=O   activation energy 59.0 ± 0.7 kcal/mol   ΔE = 11.2 ± 0.7 kcal/mol
  F.NC1CC(Cl)=CC1=C=O   activation energy 63.7 ± 0.7 kcal/mol   ΔE = 12.0 ± 0.7 kcal/mol  (loss of hydrogen fluoride)
  F.NC1C=C(Cl)CC1=C=O   activation energy 63.8 ± 0.7 kcal/mol   ΔE = 14.2 ± 0.7 kcal/mol  (loss of hydrogen fluoride)
  N[C@H]1C[C@]2(F)C[C@]12C(=O)Cl   activation energy 64.5 ± 0.7 kcal/mol   ΔE = 17.7 ± 0.7 kcal/mol
  N[C@@H]1C(=C=O)C[C@H](F)[C@@H]1Cl   activation energy 73.0 ± 0.7 kcal/mol   ΔE = 2.4 ± 0.7 kcal/mol

---

Cl[C@H]1CC[C@H]2ONCN=C12
  C=NC1=CCCC1Cl.N=O   activation energy 52.8 ± 0.7 kcal/mol   ΔE = 40.3 ± 0.7 kcal/mol  (retro-[4+2] cycloaddition)
  N=C/N=C1/[C@@H](Cl)CC[C@H]1O   activation energy 55.3 ± 2.1 kcal/mol   ΔE = -34.6 ± 0.7 kcal/mol
  NC/N=C1\C(=O)CCC1Cl   activation energy 55.6 ± 2.1 kcal/mol   ΔE = -34.0 ± 0.7 kcal/mol
  C1=NC2=CCCC2ON1.Cl   activation energy 65.4 ± 0.7 kcal/mol   ΔE = 8.1 ± 0.7 kcal/mol  (loss of hydrogen chloride)
  ClC1CCC2=C1NCNO2   activation energy 72.5 ± 0.7 kcal/mol   ΔE = -2.8 ± 0.7 kcal/mol
  ONC/N=C1\C=CCC1Cl   activation energy 75.0 ± 0.7 kcal/mol   ΔE = 8.2 ± 0.7 kcal/mol
  C=NO[C@@H]1CC[C@H](Cl)C1=N   activation energy 96.5 ± 0.7 kcal/mol   ΔE = 3.5 ± 0.7 kcal/mol

---

C=C(/C=C/OC)/C=N/O
  COC1C=C(/C=N/O)C1   activation energy 39.4 ± 0.6 kcal/mol   ΔE = 13.7 ± 0.6 kcal/mol  (ring closure (ring of 4))
  C=C(C#N)/C=C/OC.O   activation energy 60.4 ± 0.6 kcal/mol   ΔE = -31.0 ± 0.6 kcal/mol  (loss of water)
  C=C(/C=C/OC)CN=O   activation energy 77.2 ± 0.6 kcal/mol   ΔE = 18.1 ± 0.6 kcal/mol  ([1,3] hydrogen shift)
  CO/C=C/C(C)=C\N=O   activation energy 84.4 ± 0.6 kcal/mol   ΔE = 8.9 ± 0.6 kcal/mol  ([1,5] hydrogen shift)

---

C=C(N)C(S)SCBr
  C[C@]1(N)S[C@@H]1SCBr   activation energy 34.9 ± 0.6 kcal/mol   ΔE = -2.6 ± 0.6 kcal/mol
  C[C@]1(N)S[C@H]1SCBr   activation energy 35.0 ± 0.6 kcal/mol   ΔE = -3.3 ± 0.6 kcal/mol
  C/C(N)=C/S.S=CBr   activation energy 37.8 ± 0.6 kcal/mol   ΔE = 18.5 ± 0.6 kcal/mol
  C=C(N)C=S.SCBr   activation energy 41.6 ± 0.6 kcal/mol   ΔE = 18.0 ± 0.6 kcal/mol
  [Br-].[NH2+]=C1CCSC1S   activation energy 55.7 ± 0.6 kcal/mol   ΔE = -9.8 ± 0.6 kcal/mol  (loss of bromide)
  CC(=N)C(S)SCBr   activation energy 67.8 ± 0.6 kcal/mol   ΔE = -2.4 ± 0.6 kcal/mol  ([1,3] hydrogen shift)
  C=C=N.SCSCBr   activation energy 110.8 ± 0.6 kcal/mol   ΔE = 30.8 ± 0.6 kcal/mol

---

C=C(/C=N\O)C(C)CC
  CCC(C)/C(C)=C/N=O   activation energy 33.9 ± 0.6 kcal/mol   ΔE = 8.4 ± 0.6 kcal/mol  ([1,5] hydrogen shift)
  C=C(C#[NH+])C(C)CC.[OH-]   activation energy 76.4 ± 0.6 kcal/mol   ΔE = 41.3 ± 0.6 kcal/mol  (loss of hydroxide)
  C=C=CN=O.CCCC   activation energy 90.4 ± 0.7 kcal/mol   ΔE = 50.2 ± 0.6 kcal/mol

---

CC[C@]12C[C@H]1C[C@H]2Br
  C=CC/C(=C/Br)CC   activation energy 50.1 ± 0.6 kcal/mol   ΔE = -6.3 ± 0.6 kcal/mol
  C/C=C1\CCCC1Br   activation energy 63.8 ± 2.1 kcal/mol   ΔE = -26.9 ± 0.6 kcal/mol
  C=C1C[C@@H](Br)[C@H]1CC   activation energy 67.0 ± 0.6 kcal/mol   ΔE = -4.1 ± 0.6 kcal/mol
  CCC1(Br)C=CCC1   activation energy 106.0 ± 0.6 kcal/mol   ΔE = -28.1 ± 0.6 kcal/mol

---

CC(C)=C(C)C(N)C=S
  CC(C)=C(C)[C@H]1S[C@@H]1N   activation energy 35.6 ± 0.6 kcal/mol   ΔE = -6.8 ± 0.6 kcal/mol
  CC(C)[C@]1(C)N[C@H]1C=S   activation energy 78.8 ± 0.7 kcal/mol   ΔE = 6.2 ± 0.6 kcal/mol

---

CC[C@H](C)[C@@H](S)ONF
  CCC(C)C=S.ONF   activation energy 48.4 ± 0.6 kcal/mol   ΔE = 16.2 ± 0.6 kcal/mol
  CCC(C)C(=O)S.NF   activation energy 57.7 ± 0.7 kcal/mol   ΔE = -27.4 ± 0.6 kcal/mol

---

C=NCOCO.CC1=CN1N
  C[C@H]1[C@H](C/N=C/OCO)N1N   activation energy 16.8 ± 0.8 kcal/mol   ΔE = -66.3 ± 0.8 kcal/mol  (addition)
  C=NCOCOC1(C)CN1N   activation energy 39.1 ± 0.8 kcal/mol   ΔE = -46.9 ± 0.8 kcal/mol  (addition)